Calculated reactions, lowest barriers found (gas phase, no zero-point energy; relative to separate molecules; products apart, ions in contact)

CNC.O=[N+]([O-])/C=C/C(F)(F)F

| product | barrier (kcal/mol) | reaction energy (kcal/mol) |
|---|---|---|
| C=[NH+]C.[O-]N(O)/C=C/C(F)(F)F | 39 ± 2 | 38 ± 2 |
| C[NH+](C)[O-].O=N/C=C/C(F)(F)F | 62 ± 1 | 38 ± 1 |


CNC.O=[N+]([O-])/C=C/B(O)O

| product | barrier (kcal/mol) | reaction energy (kcal/mol) |
|---|---|---|
| C=NC.[O-]/[N+](O)=C\CB(O)O | 30 ± 1 | 2 ± 1 |
| CN(C)[N+]([O-])(O)/C=C/B(O)O | 41 ± 2 | 22 ± 1 |


CNC.O=[N+]([O-])/C=C\CF

| product | barrier (kcal/mol) | reaction energy (kcal/mol) |
|---|---|---|
| CN(C)/C=C\CF.O=NO | 24 ± 1 | -7 ± 1 |


CNC.CS(=O)(=O)/C=C/[N+](=O)[O-]

| product | barrier (kcal/mol) | reaction energy (kcal/mol) |
|---|---|---|
| CN(C)[N+]([O-])(O)/C=C/S(C)(=O)=O | 38 ± 1 | 19 ± 1 |


CBC.O=[N+]([O-])/C=C/[SiH3]

| product | barrier (kcal/mol) | reaction energy (kcal/mol) |
|---|---|---|
| CB(C)O/[N+]([O-])=C\C[SiH3] | 12 ± 1 | -52 ± 1 |
| CBCC([SiH3])/C=[N+](/[O-])O | 46 ± 2 | -8 ± 1 |
| CB(C)/C(=C\[SiH3])[N+](=O)[O-].[H][H] | 60 ± 1 | -2 ± 1 |


CBC.O=[N+]([O-])/C=C\B(O)O

| product | barrier (kcal/mol) | reaction energy (kcal/mol) |
|---|---|---|
| CB(C)C(CB(O)O)[N+](=O)[O-] | 7 ± 1 | -36 ± 1 |
| CB(C)[OH+][B-](O)(O)/C=C\N=O | 24 ± 1 | -56 ± 1 |
| C[BH-](C)O[N+](=O)/C=C\B(O)O | 34 ± 2 | -1 ± 1 |


CBC.CC/C=C\[N+](=O)[O-]

| product | barrier (kcal/mol) | reaction energy (kcal/mol) |
|---|---|---|
| CCC(C[N+](=O)[O-])B(C)C | 10 ± 1 | -34 ± 1 |
| CCC/C=[N+](/[O-])OB(C)C | 11 ± 1 | -52 ± 1 |
| CBO/[N+]([O-])=C\C(C)CC | 36 ± 1 | -40 ± 1 |


C=C[N+](=O)[O-].CBC

| product | barrier (kcal/mol) | reaction energy (kcal/mol) |
|---|---|---|
| CB(C)CC[N+](=O)[O-] | 7 ± 1 | -37 ± 1 |
| CBC(CC)[N+](=O)[O-] | 16 ± 1 | -28 ± 1 |
| C=C(B(C)C)[N+](=O)[O-].[H][H] | 26 ± 1 | -2 ± 1 |
| C.C=C(BC)[N+](=O)[O-] | 32 ± 1 | -7 ± 1 |
| C=CN=O.CBOC | 42 ± 1 | -36 ± 1 |